Lowest calculated barriers found (gas phase, no zero-point energy)

reaction, barrier, reaction energy (kcal/mol)
C=C(O)/C(Cl)=C/S>>OC1=C(Cl)C(S)C1,39 ± 1,9 ± 1
C=C(O)/C(Cl)=C/S>>C/C(O)=C(/Cl)[C]S,56 ± 1,27 ± 1
C=C(O)/C(Cl)=C/S>>CC(=O)/C(Cl)=C/S,57 ± 1,-12 ± 1
C=C(O)/C(Cl)=C/S>>C/C(O)=C(/Cl)C=S,62 ± 1,-7 ± 1
C=C(O)/C(Cl)=C/S>>C/C(O)=C(\Cl)C=S,67 ± 1,-10 ± 1
C=C(O)/C(Cl)=C/S>>C=C([O-])C(Cl)C=[SH+],82 ± 2,52 ± 2